Lowest calculated barriers found (gas phase, no zero-point energy; products apart; machine-learned potential)

# SCOC1=CSCC1

| product | reaction energy (eV) | barrier (eV) | kind |
|---|---|---|---|
| C=S.O=C1CCSC1 | +0.32 ± 0.02 | 1.40 ± 0.02 |  |
| C=S.OC1=CSCC1 | +0.80 ± 0.02 | 1.99 ± 0.02 |  |
| C1C[C@H]2OCS[C@@H]2S1 | -0.26 ± 0.02 | 2.15 ± 0.09 |  |
| C=O.SC1=CSCC1 | +0.50 ± 0.02 | 3.11 ± 0.03 | loss of formaldehyde |
| C/C=C(\C=S)OCS | +0.73 ± 0.02 | 3.39 ± 0.02 |  |